Easiest reactions found, calculated (gas phase, no zero-point energy; products apart; closed-shell steps only; ±0.6 kcal/mol)

Reactions of ClCCc1ccco1

| product | barrier (kcal/mol) | reaction energy (kcal/mol) | kind |
|---|---|---|---|
| C=Cc1ccco1.Cl | 60.8 | 15.8 | loss of hydrogen chloride |
| CC(Cl)c1ccco1 | 71.0 | -0.3 |  |
| Cl[C@H]1C[C@@]12C=CCO2 | 82.5 | 31.9 |  |
| ClC/C=C1/C=CCO1 | 88.4 | 13.7 | [1,5] hydrogen shift |
| O=CCC=C=CCCl | 108.0 | 34.6 |  |